Isomers, calculated energies in kcal/mol (electronic energies, gas phase; best shapes found; from a machine-learned potential)

isomer,energy
CC1[BH-]2C=[N+]21,0.0
B=CC(C)=N,4.1 ± 0.4
B=C(C)C=N,8.3 ± 0.4
BC1N=C1C,10.2 ± 0.4
C[C@]12B[C@H]1N2,15.5 ± 0.4
BC1(C)C=N1,17.6 ± 0.4

---

isomer,energy
C=C(C#CC)/C=C/CC(C)=O,0.0
CC#CC1=CC(CC(C)=O)C1,8.5 ± 0.4
C=C=C=C=CC(C)CC(C)=O,21.6 ± 0.5
CC1=C=C2C[C@H]3C[C@]1(C)O[C@@H]23,22.0 ± 0.5

---

isomer,energy
C=C(C#N)/C=C/N,0.0
C=C(C#N)/C=C\N,0.2 ± 0.5
C/C(C#N)=C\C=N,1.1 ± 0.5
N#CC1=CC(N)C1,15.6 ± 0.5
N#C[C@H]1C[C@@H]2N[C@H]12,28.0 ± 0.5
N=C=C1C=C(N)C1,37.8 ± 0.6
N#CC1=CC([NH3+])[CH-]1,79.6 ± 0.5

---

isomer,energy
CC1=C(C)[C@H](CF)[C@H](S)O1,0.0
CC(=O)[C@@H](C)[C@@H](C=S)CF,0.2 ± 0.7
CC(=O)/C(C)=C(/CF)CS,1.3 ± 0.7
C/C(S)=C(\C)C(C=O)CF,6.4 ± 0.7
C/C(CCF)=C(\C)OC=S,10.2 ± 0.7
C/C(O)=C(\C)C(C=S)CF,11.0 ± 0.7